Easiest computed reactions found for CS(=O)CN=C=S, by partner (electronic energies, gas phase; relative to separate molecules; products apart, ions in contact; closed-shell steps only)

barrier and reaction energy in kcal/mol
trimethylamine → CCN(C)C.OSCN=C=S   80.5 ± 2.1   -5.4 ± 0.8
dimethylborane → CBS/C(C)=N/CS(C)=O   30.1 ± 0.7   -26.1 ± 0.7
acetic acid → CC(=O)OC(=S)NCS(C)=O   18.7 ± 0.8   -8.4 ± 0.8
silane → C[SH+]CN=C=S.[O-][SiH3]   22.5 ± 0.6   -5.7 ± 0.6
1,3-butadiene → C=CCCO[S+](C)/C=N\[C-]=S   59.8 ± 0.8   +12.6 ± 0.8
methanethiol → CS(=O)C/N=C(/S)CS   77.9 ± 0.7   -6.1 ± 0.6
hydrogen fluoride → CS(=O)CNC(F)=S   38.4 ± 0.6   -10.5 ± 0.6
water → C[S+](O)C/N=C(\O)[S-]   17.1 ± 0.6   +13.1 ± 0.6